Isomers, calculated energies in kcal/mol (gas phase, electronic energies; best shapes found; ±0.6 kcal/mol)

| isomer | energy |
|---|---|
| C=C1O[C@H](C)[C@H]1C#N | 0 |
| C#C[C@H](C#N)[C@@H](C)O | 11 |
| C#C[C@@H]1C(=N)O[C@@H]1C | 21 |